Computed reactions, easiest found (electronic energies, gas phase; reactants and products apart; closed-shell steps only)

{
  "reactant": "C[C@H]1CC(=O)C[C@@H]1Br",
  "reactions_kcal_mol": [
    {
      "product": "Br.CC1C=CC(=O)C1",
      "barrier": 51.3,
      "reaction_energy": 16.9,
      "error": 0.6,
      "type": "loss of hydrogen bromide"
    },
    {
      "product": "Br.CC1=CCC(=O)C1",
      "barrier": 54.1,
      "reaction_energy": 18.1,
      "error": 0.6,
      "type": "loss of hydrogen bromide"
    },
    {
      "product": "C=CC(Br)CC(=C)O",
      "barrier": 73.7,
      "reaction_energy": 30.2,
      "error": 0.6
    },
    {
      "product": "C[C@H]1CC(O)=C[C@@H]1Br",
      "barrier": 75.5,
      "reaction_energy": 9.8,
      "error": 0.6,
      "type": "[1,3] hydrogen shift"
    },
    {
      "product": "C[C@H]1C=C(O)C[C@@H]1Br",
      "barrier": 76.5,
      "reaction_energy": 11.1,
      "error": 0.6,
      "type": "[1,3] hydrogen shift"
    },
    {
      "product": "C[C@@H](C=C=O)[C@H](C)Br",
      "barrier": 88.9,
      "reaction_energy": 21.2,
      "error": 0.6
    },
    {
      "product": "C=C(O)C/C(C)=C/Br",
      "barrier": 92.5,
      "reaction_energy": 28.1,
      "error": 2.1
    }
  ]
}


{
  "reactant": "O=N/C(F)=C/C(O)(S)S",
  "reactions_kcal_mol": [
    {
      "product": "OC(S)(S)C1ON=C1F",
      "barrier": 32.8,
      "reaction_energy": -5.7,
      "error": 0.6,
      "type": "ring closure (ring of 4)"
    },
    {
      "product": "O=N/C(F)=C/C(=O)S.S",
      "barrier": 35.3,
      "reaction_energy": 0.0,
      "error": 2.1,
      "type": "loss of hydrogen sulfide"
    },
    {
      "product": "O.O=N/C(F)=C/C(=S)S",
      "barrier": 38.8,
      "reaction_energy": 0.7,
      "error": 0.6,
      "type": "loss of water"
    },
    {
      "product": "O=N/C(F)=C/C(O)=S.S",
      "barrier": 41.1,
      "reaction_energy": 0.9,
      "error": 2.1,
      "type": "loss of hydrogen sulfide"
    },
    {
      "product": "O/N=C(/F)C1OC1(S)S",
      "barrier": 52.2,
      "reaction_energy": -3.4,
      "error": 0.6
    },
    {
      "product": "O=N[C@H](F)[C@@H]1S[C@@]1(O)S",
      "barrier": 62.1,
      "reaction_energy": -4.8,
      "error": 0.7
    }
  ]
}


{
  "reactant": "C[C@H](F)[C@H](O)C(S)=C=O",
  "reactions_kcal_mol": [
    {
      "product": "C[C@H](F)[C@H](O)[C@H]1SC1=O",
      "barrier": 43.0,
      "reaction_energy": -1.9,
      "error": 0.6
    },
    {
      "product": "C[C@H](F)[C@H](O)[C@@H]1SC1=O",
      "barrier": 44.9,
      "reaction_energy": -1.5,
      "error": 0.6
    },
    {
      "product": "C=CC(O)C(S)=C=O.F",
      "barrier": 58.2,
      "reaction_energy": 18.0,
      "error": 0.6,
      "type": "loss of hydrogen fluoride"
    },
    {
      "product": "C[C@H](F)[C@H](O)C(=S)C=O",
      "barrier": 62.8,
      "reaction_energy": -1.1,
      "error": 2.1,
      "type": "[1,3] hydrogen shift"
    },
    {
      "product": "C[C@H](F)[C@@H]1OC(=O)[C@@H]1S",
      "barrier": 63.9,
      "reaction_energy": -13.0,
      "error": 0.6
    },
    {
      "product": "C/C=C(\\O)C(S)=C=O.F",
      "barrier": 64.0,
      "reaction_energy": 9.4,
      "error": 0.6,
      "type": "loss of hydrogen fluoride"
    },
    {
      "product": "CC(F)C=O.O=C=CS",
      "barrier": 69.8,
      "reaction_energy": 18.6,
      "error": 0.6
    },
    {
      "product": "CCF.O=C=C(S)C=O",
      "barrier": 93.8,
      "reaction_energy": 12.8,
      "error": 0.6
    }
  ]
}


{
  "reactant": "CCC[C@H]1COC(Br)=N[C@@H]1F",
  "reactions_kcal_mol": [
    {
      "product": "C=CCCC.O=C(Br)/N=C/F",
      "barrier": 46.3,
      "reaction_energy": 23.1,
      "error": 0.8,
      "type": "retro-[4+2] cycloaddition"
    },
    {
      "product": "C=C(CCC)C(F)NC(=O)Br",
      "barrier": 69.3,
      "reaction_energy": -10.5,
      "error": 0.8
    },
    {
      "product": "C=C(CCC)C(F)/N=C(\\O)Br",
      "barrier": 75.5,
      "reaction_energy": 9.9,
      "error": 0.8
    },
    {
      "product": "C[C@H]1C[C@H]2CO[C@]1(Br)N[C@@H]2F",
      "barrier": 92.5,
      "reaction_energy": -8.4,
      "error": 0.8
    }
  ]
}


{
  "reactant": "C=C/C=C(/C)F.N=CCPCO",
  "reactions_kcal_mol": [
    {
      "product": "C=C[C@H](C(=C)F)[C@H](N)CPCO",
      "barrier": 34.5,
      "reaction_energy": -12.5,
      "error": 0.8,
      "type": "addition"
    },
    {
      "product": "C=CCC(C)(F)N/C=C\\PCO",
      "barrier": 47.7,
      "reaction_energy": -21.1,
      "error": 0.8,
      "type": "addition"
    },
    {
      "product": "C/C(F)=C/C(C)OCPCC=N",
      "barrier": 55.8,
      "reaction_energy": -13.0,
      "error": 0.8,
      "type": "addition"
    },
    {
      "product": "CC(F)/C=C\\COCPCC=N",
      "barrier": 65.7,
      "reaction_energy": -6.9,
      "error": 0.9,
      "type": "addition"
    }
  ]
}


{
  "reactant": "C=C(S)C(C)=N.CC(P)(Cl)CN",
  "reactions_kcal_mol": [
    {
      "product": "CC(=N)[C@](C)(S)P[C@](C)(Cl)CN",
      "barrier": 32.4,
      "reaction_energy": -19.7,
      "error": 2.2,
      "type": "addition"
    },
    {
      "product": "CC(=N)[C@](C)(S)P[C@@](C)(Cl)CN",
      "barrier": 37.5,
      "reaction_energy": -17.6,
      "error": 2.2,
      "type": "addition"
    },
    {
      "product": "CC(=N)[C@H](S)CP[C@@](C)(Cl)CN",
      "barrier": 43.9,
      "reaction_energy": -22.2,
      "error": 0.8,
      "type": "addition"
    },
    {
      "product": "CC(=N)[C@H](S)CNC[C@@](C)(P)Cl",
      "barrier": 51.4,
      "reaction_energy": -12.5,
      "error": 0.8,
      "type": "addition"
    },
    {
      "product": "C=C(S)[C@H](C)NP[C@@](C)(Cl)CN",
      "barrier": 57.4,
      "reaction_energy": -19.5,
      "error": 0.9,
      "type": "addition"
    }
  ]
}


{
  "reactant": "CC(C)=C1C/C(=C\\N)S1",
  "reactions_kcal_mol": [
    {
      "product": "C[C-](C)C1=C/C(=C\\[NH3+])S1",
      "barrier": 58.3,
      "reaction_energy": 52.1,
      "error": 0.6,
      "type": "[1,4] hydrogen shift"
    }
  ]
}


{
  "reactant": "NC1CCC(=O)S1",
  "reactions_kcal_mol": [
    {
      "product": "N=CCCC(O)=S",
      "barrier": 37.8,
      "reaction_energy": 17.2,
      "error": 0.5
    },
    {
      "product": "N=CCCC(=O)S",
      "barrier": 44.0,
      "reaction_energy": 16.8,
      "error": 0.5
    },
    {
      "product": "N/C=C/CC(=O)S",
      "barrier": 50.0,
      "reaction_energy": 18.4,
      "error": 0.5
    },
    {
      "product": "NC(=S)CCC=O",
      "barrier": 63.0,
      "reaction_energy": 8.4,
      "error": 0.5
    },
    {
      "product": "NC(S)CC=C=O",
      "barrier": 70.0,
      "reaction_energy": 30.3,
      "error": 0.5
    },
    {
      "product": "CCC(=O)SC=N",
      "barrier": 108.3,
      "reaction_energy": 15.5,
      "error": 0.5
    }
  ]
}